Computed reactions, easiest found (gas phase, no zero-point energy; products apart; closed-shell steps only)

Reactions of FC[C@@H]1C[C@H]1S

| product | barrier (kcal/mol) | reaction energy (kcal/mol) |
|---|---|---|
| CC(C=S)CF | 60.3 ± 0.4 | -7.3 ± 0.4 |
| FCCCC=S | 61.1 ± 0.4 | -6.4 ± 0.4 |
| F/C=C/CCS | 69.1 ± 0.4 | -5.6 ± 0.4 |
| C=C1CC1S.F | 73.5 ± 0.5 | 23.7 ± 0.4 |
| C=CC(S)CF | 75.6 ± 0.4 | -4.4 ± 0.4 |
| F[C@@H]1CC[C@H]1S | 78.0 ± 0.4 | -5.6 ± 0.4 |
| FCC1C=C1.S | 88.5 ± 2.1 | 47.0 ± 0.4 |